Lowest calculated barriers found (electronic energies, gas phase; products apart; closed-shell steps only; from a machine-learned potential, ±0.6 kcal/mol)

reaction, barrier, reaction energy (kcal/mol)
CC(=O)NS(C)(=O)=O>>CC(=O)N=S(C)(=O)O,43.1,+22.8
CC(=O)NS(C)(=O)=O>>C=C=O.CS(=N)(=O)O,61.1,+57.1
CC(=O)NS(C)(=O)=O>>C=S(=O)(O)NC(C)=O,67.5,+43.2
CC(=O)NS(C)(=O)=O>>C=C(O)NS(C)(=O)=O,69.3,+19.0
CC(=O)NS(C)(=O)=O>>C.CS(=O)(=O)N=C=O,84.5,+14.8
CC1(C)NCNOO1>>CC(C)=NCNOO,53.0,+13.2
CC1(C)NCNOO1>>CC(C)=NCN[OH+][O-],63.4,+55.3
CC1(C)NCNOO1>>CC(C)(NC=N)[OH+][O-],66.0,+10.4